Lowest calculated barriers found (gas phase, electronic energies; products apart; closed-shell steps only; from a machine-learned potential, ±0.7 kcal/mol)

From CC1CN(O)CN(O)C1=S
→ CC1C=NCN(O)C1=S.O: Ea = 63.2 kcal/mol, ΔE = -26.4 kcal/mol
→ CC(C=S)CN(O)/C=N/O: Ea = 68.4 kcal/mol, ΔE = 23.5 kcal/mol
→ CC1CN=CN(O)C1=S.O: Ea = 69.4 kcal/mol, ΔE = -29.3 kcal/mol
→ CC1CN(O)C=NC1=S.O: Ea = 76.5 kcal/mol, ΔE = -17.9 kcal/mol
→ CC(C)C(=S)N(O)CN=O: Ea = 108.3 kcal/mol, ΔE = 20.8 kcal/mol